Computed reactant, transition state and product (electronic energies, gas phase; from a machine-learned potential, ±0.03 eV)

C=C=CC1=C(N)CBC=C1C → C=C=CC1=C(C)CBC=C1N

Reactant (Å):
C 2.053 2.824 -1.471
C 1.152 2.169 -0.780
C 0.221 1.576 -0.060
C -0.118 0.156 0.074
C 0.547 -0.823 -0.632
N 1.544 -0.548 -1.507
C 0.222 -2.271 -0.481
B -1.004 -2.632 0.425
C -1.655 -1.493 1.156
C -1.208 -0.207 0.974
C -1.888 0.899 1.738
H 3.032 3.034 -1.060
H 1.843 3.182 -2.472
H -0.381 2.267 0.516
H 2.008 -1.306 -1.969
H 1.892 0.384 -1.644
H 0.148 -2.740 -1.469
H 1.089 -2.762 -0.013
H -1.342 -3.772 0.524
H -2.486 -1.621 1.840
H -2.652 0.483 2.388
H -1.178 1.454 2.352
H -2.362 1.612 1.063

Transition state (Å), 1.23 eV above it:
C 2.072 2.782 -1.559
C 1.142 2.145 -0.896
C 0.179 1.579 -0.200
C -0.181 0.163 -0.052
C 0.402 -0.853 -0.846
N 1.333 -0.548 -1.820
C 0.008 -2.196 -0.697
B -1.111 -2.628 0.229
C -1.514 -1.498 1.166
C -1.090 -0.177 0.975
C -1.614 0.884 1.910
H 3.034 2.992 -1.109
H 1.906 3.116 -2.576
H -0.440 2.279 0.348
H 1.851 -1.332 -2.175
H 1.873 0.292 -1.719
H 0.566 -2.920 -1.285
H -0.078 -2.246 0.942
H -1.461 -3.756 0.355
H -2.131 -1.685 2.038
H -2.236 0.428 2.676
H -0.808 1.427 2.405
H -2.227 1.616 1.382

Product (Å), at -0.03 eV:
C 2.166 2.702 -1.616
C 1.237 2.099 -0.918
C 0.286 1.548 -0.197
C -0.099 0.135 -0.019
C 0.316 -0.917 -0.974
N 1.059 -0.530 -2.039
C -0.054 -2.240 -0.837
B -0.905 -2.671 0.304
C -1.344 -1.565 1.321
C -0.878 -0.174 1.053
C -1.318 0.869 2.049
H 3.153 2.866 -1.202
H 1.975 3.054 -2.621
H -0.296 2.257 0.380
H 1.414 -1.248 -2.644
H 1.487 0.375 -2.090
H 0.315 -2.913 -1.606
H -1.023 -1.843 2.335
H -1.252 -3.803 0.473
H -2.439 -1.547 1.409
H -1.830 0.392 2.880
H -0.478 1.436 2.450
H -2.014 1.582 1.601

Changing bonds at start, saddle and product (Å; atoms numbered as listed): C7-H18 1.10, 1.64, 3.34; C9-H18 3.24, 1.63, 1.10